Isomers by computed energy, kcal/mol (gas phase, no zero-point energy; best shapes found; ±0.6 kcal/mol)

C[SiH2]SCC(C)(C)F < CCC(C)(F)S[SiH2]C < CCC(F)CS[SiH2]C
0.0, 1.9, 4.6

---

C=CC(=C)CPF < C=C1CPCC1F < C[C@@]12CP1C[C@@H]2F < C[C@@]12CP1C[C@H]2F < C=PCC(=C)CF
0.0, 3.9, 8.3, 11.5, 25.4

---

CC(=N)OCCN(C)C < CC(=N)CN(C)CCO < C/C(N)=C\N(C)CCO
0.0, 2.1, 9.6

---

CCC1CNCC(=O)C1 < CCC1CNC=C(O)C1 < C=NCC(=O)CCCC < C=C(O)CC(C=N)CC < C=NCC(CC)CC=O < CC[C@@H]1CN2C[C@]2(O)C1
0.0, 8.0, 15.8, 17.1, 20.2, 22.9

---

C1CPC2(C1)CCC2 < C1CC(P2CCC2)C1 < CC1CP1C1CCC1 < C=CCCCCC=P < C=CCPC1CCC1
0.0, 14.4, 15.0, 18.2, 19.6

---

CC(C)N[SiH2]N < CC(C)NN[SiH3] < CC(C)N(N)[SiH3] < CC(C)N([NH3+])[SiH2-]
0.0, 53.5, 55.3, 104.8